[R]C=CC=C with hydroxide (hydrogen transfer between molecules): computed barriers against R (electronic energies, gas phase; relative to the pair in contact; products in contact; lowest routes found; ±0.4 kcal/mol)

R = methoxymethyl: C=C/C=C/COC.[OH-] → O.[CH-]=C/C=C/COC

barrier relative to R = H, reaction energy (kcal/mol)
H: 0.0, +7.7
methoxymethyl: +3.4, +10.4
propargyl: +4.0, +11.6
bromo: +4.5, +12.8
cyanomethyl: +8.3, +15.2
(R = H: 9.0 kcal/mol)